Isomers by computed energy, kcal/mol (gas phase, no zero-point energy; best shapes found; ±0.6 kcal/mol)

isomer,energy
N=C1CCCC1C(=O)Cl,0
C=CC/C(N)=C/C(=O)Cl,6
N/C(=C\C(=O)Cl)C1CC1,12
C=CCC(=N)CC(=O)Cl,17
C=CCC(=N)/C=C(\O)Cl,21